Addition: 10 computed examples (electronic energies, gas phase; relative to separate molecules; closed-shell steps only; machine-learned potential)

(barrier, reaction energy; kcal/mol)
CSC(C)CS.NC#CCCCl>>CSC(C)CS/C(N)=C\CCCl  55 ± 2  -40 ± 1
C=C(Cl)C(=O)O.CC(F)CN>>C[C@H](F)CNC[C@@H](Cl)C(=O)O  35 ± 1  -18 ± 1
C1=C(C2CN2)S1.CC(O)N=C=O>>C/C(O)=N/C(=O)[C@H]1S[C@@H]1[C@H]1CN1  23 ± 1  -62 ± 1
C/C(C#N)=C\S.O[C@H]1CO[C@H]1S>>CC(=C=N)[C@@H](S)[C@@]1(S)OC[C@@H]1O  76 ± 2  +1 ± 1
C#CC(=O)C=C.O=NC1=CC1>>C=CC([O-])=C=CC1CC1=[N+]=O  16 ± 2  -12 ± 2
NC#C/N=C\O.O=C1O[SiH2]1>>NC(=C=NCO)[SiH]1OC1=O  19 ± 1  -36 ± 1
C=C(CP)OC.C=NC1(S)CC1>>C=NC1(SCC(CP)OC)CC1  70 ± 1  -13 ± 1
C=C(CF)NO.FC([SiH3])S>>ON[C@H](CF)C[SiH2][C@H](F)S  47 ± 1  -31 ± 1
C1CONSC1.C=CC(F)ON>>NOC(F)CCN1OCCCS1  73 ± 1  -21 ± 1
C#CCP.CN(C)C(O)F>>C=C(CP)OC(F)N(C)C  58 ± 1  -31 ± 1